Computed reactions and barriers (electronic energies, gas phase; relative to separate molecules; products apart, ions in contact; closed-shell steps only; from a machine-learned potential)

reactant: C/C=N\[C:1]1(O)N=C(C)[S:2]1
product: C/C=N\[C:1](O)=N/C(C)=[S:2]
bonds: broken C1-S2
barrier: 17 ± 3 kJ/mol
reaction energy: -57 ± 3 kJ/mol

reactant: C/C=N\[C:1]1(O)N=C(C)[S:2]1
product: C/C=N\[C:1](O)=N\C(C)=[S:2]
bonds: broken C1-S2
barrier: 34 ± 3 kJ/mol
reaction energy: -74 ± 3 kJ/mol

reactant: C/C=N\[C:1]1(O)[N:2]=[C:3](C)[S:4]1
product: C/C=N\[C:1](O)=[S:4].C[C:3]#[N:2]
bonds: broken C1-N2, C3-S4
barrier: 173 ± 3 kJ/mol
reaction energy: -34 ± 3 kJ/mol

reactant: F[C@]12CC(=[CH2:1])[CH2:2][C@H:3](C1)[NH:4]C2
product: FC1(CC([CH3:1])=[CH2:2])C[CH:3]=[N:4]C1
bonds: broken C2-C3, N4-H5; formed C1-H5
barrier: 223 ± 3 kJ/mol
reaction energy: +44 ± 3 kJ/mol

reactant: C=C1C[C@@]2(F)C[C@@H:2]([CH2:1]1)[NH:3]C2
product: C=C1CC(F)(C[NH2:3])C[CH:2]=[CH:1]1
bonds: broken C1-H4, C2-N3; formed N3-H4
barrier: 270 ± 3 kJ/mol
reaction energy: +13 ± 3 kJ/mol

reactant: F[C@@]12C[C@@H](C[C:2](=[CH2:1])C1)[NH:3]C2
product: F[C@@]12C[C@H]3C[C@@:2]([CH3:1])(C1)[N:3]3C2
bonds: broken N3-H4; formed C1-H4, C2-N3
barrier: 329 ± 3 kJ/mol
reaction energy: +34 ± 3 kJ/mol

reactant: C=C1C[C@@H]2C[C@@:1]([F:2])(CN2)[CH2:3]1
product: C=C1CC2C[C:1](=[CH:3]1)CN2.[FH:2]
bonds: broken C1-F2, C3-H4; formed F2-H4
barrier: 339 ± 3 kJ/mol
reaction energy: +201 ± 3 kJ/mol

reactant: C=C1C[C@H]2NC[C@@:2]([F:3])(C1)[CH2:1]2
product: C=C1CC2NC[C:2](=[CH:1]2)C1.[FH:3]
bonds: broken C1-H4, C2-F3; formed F3-H4
barrier: 379 ± 3 kJ/mol
reaction energy: +267 ± 3 kJ/mol

reactant: C=C1C[C@@H]2C[C@:1](F)(C1)[CH2:2][NH:3]2
product: C=C1C[C@@H]([N:3]=[CH2:2])C[C@H:1](F)C1
bonds: broken C1-C2, N3-H4; formed C1-H4
barrier: 491 ± 3 kJ/mol
reaction energy: +46 ± 3 kJ/mol

reactant: CC[C@@H:1]1[SiH2:2]C[C@@H:3]1[Cl:4]
product: CC/[CH:1]=[CH:3]/C[SiH2:2][Cl:4]
bonds: broken C1-Si2, C3-Cl4; formed Si2-Cl4
barrier: 172 ± 2 kJ/mol
reaction energy: -135 ± 2 kJ/mol

reactant: C1CC1/N=[N:2]/[SH:1].C[N+:3]12C=[C:4]1[CH-]2
product: C1CC1N=[N-:2].C[N+:3]1=C[C:4]([SH:1])=C1
bonds: broken S1-N2, N3-C4; formed S1-C4
barrier: -10 ± 3 kJ/mol
reaction energy: -269 ± 9 kJ/mol

reactant: CC[C:1]1=[C:2](C)OC(=O)C([SH:3])C1
product: CC[C@@:1]12C[C@@H](C(=O)O[C@H:2]1C)[S:3]2
bonds: broken S3-H4; formed C1-S3, C2-H4
barrier: 254 ± 9 kJ/mol
reaction energy: +5 ± 3 kJ/mol

reactant: CC[C:1]1=C(C)[O:2][C:3](=O)[CH:4](S)C1
product: CC[CH:1](C[C:4](S)=[C:3]=O)C(C)=[O:2]
bonds: broken O2-C3, C4-H5; formed C1-H5
barrier: 259 ± 3 kJ/mol
reaction energy: +79 ± 3 kJ/mol

reactant: CCC1=C(C)OC(=O)[CH:1]([SH:2])[CH2:3]1
product: CCc1c(C)oc(=O)[cH:1][cH:3]1.[SH2:2]
bonds: broken C1-S2, C3-H4; formed S2-H4
barrier: 286 ± 9 kJ/mol
reaction energy: +31 ± 3 kJ/mol

reactant: CCC1=C(C)[O:1][C:2](=O)C(S)[CH2:3]1
product: CC/C(C(C)=[O:1])=[CH:3]/C(S)[CH:2]=O
bonds: broken O1-C2, C3-H4; formed C2-H4
barrier: 322 ± 3 kJ/mol
reaction energy: +84 ± 3 kJ/mol

reactant: O=C1OC([CH3:3])=C([CH2:2][CH3:1])CC1S
product: O=C1OC(=[CH2:3])C(=[CH2:2])CC1S.[CH4:1]
bonds: broken C1-C2, C3-H4; formed C1-H4
barrier: 340 ± 9 kJ/mol
reaction energy: +102 ± 3 kJ/mol

reactant: C[C:1]1(O)O[SiH2:2]1.C[O:3]/[CH:4]=C/BO
product: C[C:1](O)(O[SiH2:2][O:3]C)/[CH:4]=C/BO
bonds: broken C1-Si2, O3-C4; formed C1-C4, Si2-O3
barrier: 108 ± 4 kJ/mol
reaction energy: -313 ± 3 kJ/mol

reactant: CC1([OH:1])O[SiH2]1.CO/[CH:2]=[CH:3]/BO
product: CO[C@@H:2]([O:1][C@@]1(C)O[SiH2]1)[CH2:3]BO
bonds: broken O1-H4; formed O1-C2, H4-C3
barrier: 177 ± 3 kJ/mol
reaction energy: -49 ± 3 kJ/mol

reactant: C1CC1C[SiH3:3].F/C=[C:1]1\C(Br)[O:2]1
product: F/C=[CH:1]\C(Br)[O:2][SiH2:3]CC1CC1
bonds: broken C1-O2, Si3-H4; formed C1-H4, O2-Si3
barrier: 223 ± 3 kJ/mol
reaction energy: -351 ± 3 kJ/mol

reactant: C1CC1C[SiH3:4].F/C=[C:1]1/[O:2][CH:3]1Br
product: Br[CH:3]=[O:2].F/C=[CH:1]\[SiH2:4]CC1CC1
bonds: broken C1-O2, C1-C3, Si4-H5; formed C1-Si4, C1-H5
barrier: 225 ± 3 kJ/mol
reaction energy: -215 ± 3 kJ/mol

reactant: C1CC1C[SiH3:3].F/[CH:1]=[C:2]1/OC1Br
product: F[C@@H:1]([C@H:2]1O[C@H]1Br)[SiH2:3]CC1CC1
bonds: broken Si3-H4; formed C1-Si3, C2-H4
barrier: 232 ± 3 kJ/mol
reaction energy: -176 ± 3 kJ/mol

reactant: C[CH2:1][S:2][N:3]1CN[C:4](C)=N1
product: C[CH:1]=[S:2].C[CH:4]1N=[N:3]CN1
bonds: broken C1-H5, S2-N3; formed C4-H5
barrier: 197 ± 3 kJ/mol
reaction energy: +77 ± 3 kJ/mol

reactant: CCS[N:1]1N=C(C)N[CH2:2]1
product: CCS/[N:1]=N/C(C)=[NH+]/[CH2-:2]
bonds: broken N1-C2
barrier: 267 ± 3 kJ/mol
reaction energy: +130 ± 3 kJ/mol

reactant: CC[S:1][N:2]1N=C(C)[NH:4][CH2:3]1
product: CC[S:1][CH2:3]/[N:2]=N\C(C)=[NH:4]
bonds: broken S1-N2, C3-N4; formed S1-C3
barrier: 281 ± 3 kJ/mol
reaction energy: +64 ± 3 kJ/mol